Lowest calculated barriers found (gas phase, no zero-point energy; relative to the pair in contact; products in contact; closed-shell steps only; from a machine-learned potential, ±3 kJ/mol)

{
 "reactant": "COC(=O)/C=C/C1CC1.[CH2-]C#N",
 "reactions_kj_mol": [
  {
   "product": "COC([O-])(/C=C/C1CC1)CC#N",
   "barrier": 5,
   "reaction_energy": -35,
   "type": "addition"
  },
  {
   "product": "CC#N.COC(=O)/C=C/C1[CH-]C1",
   "barrier": 84,
   "reaction_energy": 70,
   "type": "hydrogen transfer between molecules"
  },
  {
   "product": "N#CCC1CC1.[CH-]=CC(=O)OC",
   "barrier": 305,
   "reaction_energy": 75,
   "type": "substitution at carbon"
  }
 ]
}


{
 "reactant": "COC(=O)/C=C/CCl.[BH4-]",
 "reactions_kj_mol": [
  {
   "product": "B.CO/C([O-])=C/CCCl",
   "barrier": 68,
   "reaction_energy": 51,
   "type": "hydrogen transfer between molecules"
  },
  {
   "product": "B.C/C=C/C(=O)OC.[Cl-]",
   "barrier": 70,
   "reaction_energy": -50,
   "type": "loss of chloride"
  },
  {
   "product": "C=CCC(=O)OC.[BH3-]Cl",
   "barrier": 100,
   "reaction_energy": -156
  },
  {
   "product": "[BH3-]C(CCl)CC(=O)OC",
   "barrier": 138,
   "reaction_energy": -132,
   "type": "addition"
  }
 ]
}


{
 "reactant": "COC(=O)/C=C/C(C)(C)C.[C-]#N",
 "reactions_kj_mol": [
  {
   "product": "CO/C([O-])=C\\C(C#N)C(C)(C)C",
   "barrier": 56,
   "reaction_energy": -30,
   "type": "addition"
  },
  {
   "product": "CC#N.CC(C)(C)/C=C/C(=O)[O-]",
   "barrier": 267,
   "reaction_energy": -110,
   "type": "substitution at carbon"
  }
 ]
}


{
 "reactant": "C=CC(=O)OC.O=N[O-]",
 "reactions_kj_mol": [
  {
   "product": "C=CC(=O)[O-].CON=O",
   "barrier": 254,
   "reaction_energy": 6,
   "type": "substitution at carbon"
  },
  {
   "product": "C=CON=O.CO[C-]=O",
   "barrier": 375,
   "reaction_energy": 254,
   "type": "substitution at carbon"
  }
 ]
}


{
 "reactant": "COC(=O)/C=C\\S.O=[N+]=O",
 "reactions_kj_mol": [
  {
   "product": "COC(=O)C(C=[SH+])[N+](=O)[O-]",
   "barrier": 40,
   "reaction_energy": -64,
   "type": "addition"
  },
  {
   "product": "COC1=CC(S)O[N+](=O)O1",
   "barrier": 149,
   "reaction_energy": 141,
   "type": "[4+2] cycloaddition"
  }
 ]
}


{
 "reactant": "COC(=O)/C=C/CC(C)=O.C[S-]",
 "reactions_kj_mol": [
  {
   "product": "CO/C([O-])=C\\C(CC(C)=O)SC",
   "barrier": 38,
   "reaction_energy": 3,
   "type": "addition"
  }
 ]
}


{
 "reactant": "COC(=O)/C=C/S.[Cl-]",
 "reactions_kj_mol": [
  {
   "product": "COC(=O)/C=C/[S-].Cl",
   "barrier": 49,
   "reaction_energy": 46,
   "type": "hydrogen transfer between molecules"
  },
  {
   "product": "COC(=O)/C=C/Cl.[SH-]",
   "barrier": 173,
   "reaction_energy": 162,
   "type": "substitution at carbon"
  },
  {
   "product": "CCl.O=C([O-])/C=C/S",
   "barrier": 314,
   "reaction_energy": 77,
   "type": "substitution at carbon"
  },
  {
   "product": "CO[C-]=O.S/C=C\\Cl",
   "barrier": 400,
   "reaction_energy": 308,
   "type": "substitution at carbon"
  }
 ]
}


{
 "reactant": "COC(=O)/C=C\\C(F)F.O=[N+]=O",
 "reactions_kj_mol": [
  {
   "product": "C/[O+]=C1/C=CC(F)O1.O=[N+]([O-])F",
   "barrier": 89,
   "reaction_energy": -28
  }
 ]
}